Isomers by computed energy, eV (gas phase, no zero-point energy; best shapes found; from a machine-learned potential)

C/C=C(C)/C(C)=C\C=S < C/C=C(\C)C(C)=C=CS < CCC1(C)C(C)=C1C=S
0.00, 0.67 ± 0.03, 1.32 ± 0.03

OC1CCCC(Br)=N1 < N=C(Br)CCCC=O < CCC/C(Br)=N\C=O
0.00, 0.32 ± 0.02, 0.38 ± 0.02

C/C=C/C1=NSNC1C < C/C=C/[C@H]1N=S=N[C@H]1C < C/C=C/C(N=S)C(C)=N < C=CNSN=C=CCC < C/C=C/C1=C(C)N[SH+][N-]1
0.00, 0.85 ± 0.03, 1.34 ± 0.09, 1.38 ± 0.03, 1.63 ± 0.03

CC1CCC(=O)S1 < CC1CC=C(O)S1 < C=CCCC(=O)S < C=CCCC(O)=S < CC(=S)CCC=O < CC(S)CC=C=O
0.00, 0.89 ± 0.02, 1.00 ± 0.02, 1.10 ± 0.02, 1.13 ± 0.02, 1.37 ± 0.02